Calculated reaction energies (electronic energies, gas phase; reactants and products apart; closed-shell steps only; from a machine-learned potential, ±0.4 kcal/mol)

OCOC[SH:1].[SiH3]C(C=[S:3])=[CH2:2]>>OCOC[S:1][S:3]/C=C(\[SiH3])[CH3:2]
broken S1–H4; formed S1–S3, H4–C2
ΔE = -25.1 kcal/mol

OCO[CH2:1]S.[SiH3]C(C=[S:3])=[CH2:2]>>OCO[CH:1](S)[CH2:2]/C([SiH3])=C\[SH:3]
broken C1–H4; formed C1–C2, H4–S3
ΔE = -22.8 kcal/mol

O[CH2:1]OCS.[SiH3]C(C=[S:3])=[CH2:2]>>O[CH:1](OCS)[CH2:2]/C([SiH3])=C\[SH:3]
broken C1–H4; formed C1–C2, H4–S3
ΔE = -25.1 kcal/mol

C=C(F)C(=[O:1])[SH:2]>>C=C(F)C([OH:1])=[S:2]
broken S2–H3; formed O1–H3
ΔE = 2.2 kcal/mol

O=C([C:2](F)=[CH2:1])[SH:3]>>O=C1[C:2](F)([CH3:1])[S:3]1
broken S3–H4; formed C1–H4, C2–S3
ΔE = 6.5 kcal/mol

O=[C:2](C(F)=[CH2:1])[SH:3]>>O=[C:2]=C(F)[CH2:1][SH:3]
broken C2–S3; formed C1–S3
ΔE = 24.7 kcal/mol

C=[C:1](C(=[O:3])[SH:4])[F:2]>>C=[C:1]1C(=[S:4])[O:3]1.[FH:2]
broken C1–F2, S4–H5; formed C1–O3, F2–H5
ΔE = 46.4 kcal/mol

C=[C:1](F)[C:2](=O)[SH:3]>>C=[CH:1]F.O=[C:2]=[S:3]
broken C1–C2, S3–H4; formed C1–H4
ΔE = -6.2 kcal/mol

O=C(S)[C:2](=[CH2:1])[F:3]>>O=C(S)[C:2]#[CH:1].[FH:3]
broken C1–H4, C2–F3; formed F3–H4
ΔE = 30.0 kcal/mol

N[O:1][CH2:2][CH2:3]OCCl>>ClCO[CH:3]=[CH2:2].N[OH:1]
broken O1–C2, C3–H4; formed O1–H4
ΔE = 15.0 kcal/mol